Calculated reactions, lowest barriers found (gas phase, no zero-point energy; reactants and products apart; closed-shell steps only; machine-learned potential, ±0.6 kcal/mol)

reactant: BO.CC(=O)CC1C=CCC1
product: CC(=O)C[C@@H]1CC[C@@H](BO)C1
reaction energy: -29.4 kcal/mol
barrier: 14.9 kcal/mol

reactant: BO.CC(=O)CC1C=CCC1
product: BO[C@@H]1CCC[C@H]1CC(C)=O
reaction energy: -14.5 kcal/mol
barrier: 56.0 kcal/mol


reactant: NO.[SiH3]C1C=CCC1
product: NO[SiH2]C1C=CCC1.[H][H]
reaction energy: -17.1 kcal/mol
barrier: 38.0 kcal/mol

reactant: NO.[SiH3]C1C=CCC1
product: NO[C@@H]1CCC[C@@H]1[SiH3]
reaction energy: -16.5 kcal/mol
barrier: 46.1 kcal/mol

reactant: NO.[SiH3]C1C=CCC1
product: ON[C@@H]1CCC[C@@H]1[SiH3]
reaction energy: -20.6 kcal/mol
barrier: 50.1 kcal/mol

reactant: NO.[SiH3]C1C=CCC1
product: ON[C@@H]1CC[C@@H]([SiH3])C1
reaction energy: -19.9 kcal/mol
barrier: 55.4 kcal/mol

reactant: NO.[SiH3]C1C=CCC1
product: ON[C@@H]1CCC[C@H]1[SiH3]
reaction energy: -19.2 kcal/mol
barrier: 56.0 kcal/mol


reactant: CC(C)C1C=CCC1.NO
product: CC(C)[C@@H]1CC[C@H](NO)C1
reaction energy: -20.3 kcal/mol
barrier: 52.5 kcal/mol

reactant: CC(C)C1C=CCC1.NO
product: CC(C)[C@@H]1CCC[C@@H]1NO
reaction energy: -18.8 kcal/mol
barrier: 52.6 kcal/mol